[3,3] sigmatropic shift, calculated (gas phase, no zero-point energy; closed-shell steps only; from a machine-learned potential)

barrier, reaction energy in eV
C=CCC(C)C(C)=S → C=CCS/C(C)=C\C: 1.44 ± 0.02, 0.19 ± 0.02
C=CCC/C(C)=C(\Cl)COC → C=CCC(Cl)(COC)C(=C)C: 1.88 ± 0.03, 0.05 ± 0.03
C=C=C1COC1=C=COC=C → C#CC1(CC=O)OCC1=C=C: 1.50 ± 0.02, -0.55 ± 0.02
C#CCC/C=C/C(=C)C → C=C=CC(C=C)C(=C)C: 1.68 ± 0.02, 0.23 ± 0.02
C=C(C)C(C)O/N=C/N → C/C=C(\C)CC(N)N=O: 1.70 ± 0.03, 0.49 ± 0.03
O=C(O)CC/C=C\Br → C=CC(Br)OC(=C)O: 2.70 ± 0.02, 1.56 ± 0.02